Easiest reactions found, calculated (electronic energies, gas phase; reactants and products apart; machine-learned potential)

CC(=C=N)CO
- C=O.CC#CN: barrier 44.6 ± 0.5 kcal/mol; ΔE = 31.0 ± 0.4 kcal/mol  (loss of formaldehyde)
- C=C(C)C#N.O: barrier 49.5 ± 0.4 kcal/mol; ΔE = -15.8 ± 0.4 kcal/mol  (loss of water)
- C=C(C)C(=N)O: barrier 57.2 ± 0.4 kcal/mol; ΔE = -25.6 ± 0.4 kcal/mol  ([1,3] shift of a group)
- C/C(C#N)=C\O.[H][H]: barrier 63.5 ± 0.4 kcal/mol; ΔE = 3.6 ± 0.4 kcal/mol  (loss of hydrogen)
- CC(C#N)CO: barrier 65.9 ± 0.4 kcal/mol; ΔE = -26.5 ± 0.4 kcal/mol
- CC1(CO)C=N1: barrier 66.3 ± 0.4 kcal/mol; ΔE = 15.1 ± 0.4 kcal/mol
- C=O.CC=C=N: barrier 66.9 ± 0.4 kcal/mol; ΔE = 20.3 ± 0.4 kcal/mol  (loss of formaldehyde)

OC12CPN1OCCO2
- O=C1CPNOCCO1: barrier 40.3 ± 0.7 kcal/mol; ΔE = -17.7 ± 0.6 kcal/mol
- O=C1CPN1OCCO: barrier 40.4 ± 0.6 kcal/mol; ΔE = -8.1 ± 0.6 kcal/mol

OC/C=C/CF.SCCCCl
- OCC(CCF)SCCCCl: barrier 44.0 ± 0.8 kcal/mol; ΔE = -22.5 ± 0.8 kcal/mol  (addition)
- OCCC(CF)SCCCCl: barrier 46.5 ± 0.8 kcal/mol; ΔE = -22.0 ± 0.8 kcal/mol  (addition)
- C/C=C/CO.F.S=CCCCl: barrier 70.5 ± 0.9 kcal/mol; ΔE = 10.4 ± 0.8 kcal/mol  (loss of hydrogen fluoride)
- OC[C@H](CCF)[C@@H](CS)CCl: barrier 86.7 ± 0.8 kcal/mol; ΔE = -20.3 ± 0.8 kcal/mol  (addition)
- OCC[C@H](CF)[C@H](CS)CCl: barrier 92.2 ± 0.8 kcal/mol; ΔE = -20.4 ± 0.8 kcal/mol  (addition)

CN1CC(N)(O)CO1
- CN1CC(=O)CO1.N: barrier 42.8 ± 0.6 kcal/mol; ΔE = 8.8 ± 0.6 kcal/mol  (loss of ammonia)
- C=NCC(N)(O)CO: barrier 53.5 ± 0.6 kcal/mol; ΔE = -27.1 ± 0.6 kcal/mol
- CN1CC(=N)CO1.O: barrier 58.4 ± 0.6 kcal/mol; ΔE = 13.3 ± 0.6 kcal/mol  (loss of water)
- CN1C=C(N)CO1.O: barrier 67.3 ± 0.6 kcal/mol; ΔE = 17.9 ± 0.6 kcal/mol  (loss of water)
- C=O.CN/C=C(/N)O: barrier 74.0 ± 0.6 kcal/mol; ΔE = -5.5 ± 0.6 kcal/mol  (loss of formaldehyde)

CN1C=CC(O)C1
- C[N+]1=CCC([O-])C1: barrier 52.6 ± 0.5 kcal/mol; ΔE = 38.1 ± 0.5 kcal/mol  ([1,3] hydrogen shift)
- CN1CC=CC1O: barrier 53.6 ± 0.5 kcal/mol; ΔE = -0.6 ± 0.5 kcal/mol  ([1,3] shift of a group)
- CN(C)/C=C\C=O: barrier 55.4 ± 0.5 kcal/mol; ΔE = 5.5 ± 0.5 kcal/mol
- C/N=C/C=C(\C)O: barrier 75.9 ± 2.1 kcal/mol; ΔE = -0.7 ± 0.5 kcal/mol

C[C@H]1C[SiH2][C@H](C(=O)F)C1
- CC(CC=C=O)C[SiH2]F: barrier 31.1 ± 0.6 kcal/mol; ΔE = -5.7 ± 0.6 kcal/mol
- CC1C[SiH2]C(=C=O)C1.F: barrier 55.3 ± 0.6 kcal/mol; ΔE = 25.8 ± 0.6 kcal/mol  (loss of hydrogen fluoride)
- CC1C[SiH2]/C(=C(\O)F)C1: barrier 72.2 ± 0.6 kcal/mol; ΔE = 22.7 ± 0.6 kcal/mol  ([1,3] hydrogen shift)

CCNN/C(N)=C/Cl
- CC=N.N=C(N)CCl: barrier 38.3 ± 0.7 kcal/mol; ΔE = -16.4 ± 0.6 kcal/mol
- CCN[N-]/C([NH3+])=C/Cl: barrier 52.0 ± 0.6 kcal/mol; ΔE = 38.9 ± 0.6 kcal/mol  ([1,3] hydrogen shift)

C=CC(C)C(=C)CS
- C=C1CS[C@H](C)[C@@H]1C: barrier 49.3 ± 0.6 kcal/mol; ΔE = -20.3 ± 0.6 kcal/mol
- C=C[C@H](C)[C@]1(C)CS1: barrier 52.0 ± 0.6 kcal/mol; ΔE = -5.9 ± 0.6 kcal/mol
- C=C1CSCCC1C: barrier 56.2 ± 2.1 kcal/mol; ΔE = -21.3 ± 0.6 kcal/mol
- C=C[C@H]1C[C@]1(C)CS: barrier 83.4 ± 2.1 kcal/mol; ΔE = 4.5 ± 0.6 kcal/mol